[R][SiH2]Cl with isoprene (addition): computed barriers against R (gas phase, electronic energies; relative to separate molecules; lowest routes found; from a machine-learned potential, ±0.6 kcal/mol)

R = methoxy: C=CC(=C)C.CO[SiH2]Cl → C/C=C(/C)C[SiH](Cl)OC

| R | barrier (kcal/mol) | reaction energy (kcal/mol) |
|---|---|---|
| carbamoyl | 26 | -33 |
| acetamido | 26 | -34 |
| formyl | 27 | -33 |
| chloro | 27 | -34 |
| methylthio | 29 | -33 |
| methoxy | 29 | -33 |
| 2-furyl | 30 | -34 |
| H | 30 | -32 |
| vinyl | 30 | -32 |
| cyclopropyl | 31 | -33 |
| chloromethyl | 31 | -33 |
| aminomethyl | 32 | -32 |
| methoxymethyl | 32 | -32 |
| ethyl | 33 | -32 |